Computed reactions, easiest found (gas phase, electronic energies; reactants and products apart; closed-shell steps only)

**O/C=N\C(S)Cl**

| product | barrier (eV) | reaction energy (eV) |
|---|---|---|
| Cl.O=C/N=C/S | 0.47 ± 0.02 | +0.29 ± 0.02 |
| Cl.O=C/N=C\S | 0.56 ± 0.02 | +0.28 ± 0.02 |
| O=C/N=C\Cl.S | 1.22 ± 0.02 | +0.53 ± 0.02 |
| OC(S)/N=C\Cl | 2.35 ± 0.02 | +0.19 ± 0.02 |

---

**CC(Br)N(C)C.S=C=NC1=CS1**

| product | barrier (eV) | reaction energy (eV) |
|---|---|---|
| C[C@@H]([C@@H](Br)C(=S)N=C=S)N(C)C | 0.37 ± 0.04 | -2.21 ± 0.04 |
| CC(Br)N(C)C/C(=C\S)N=C=S | 1.22 ± 0.04 | -2.65 ± 0.04 |

---

**CCc1ccc(F)cc1**

| product | barrier (eV) | reaction energy (eV) |
|---|---|---|
| FC1C=CC2(C=C1)CC2 | 4.00 ± 0.03 | +1.70 ± 0.03 |
| CC=C1C=CC(F)C=C1 | 4.26 ± 0.03 | +1.17 ± 0.03 |

---

**CC/C(C)=C\C=C(/C)O**

| product | barrier (eV) | reaction energy (eV) |
|---|---|---|
| CC[C@@]1(C)C=C[C@@]1(C)O | 1.95 ± 0.02 | +0.64 ± 0.02 |
| C=C(O)/C=C\C(C)CC | 1.97 ± 0.02 | +0.24 ± 0.02 |
| C=C(C)/C=C\C(C)(C)O | 3.32 ± 0.02 | +0.42 ± 0.02 |
| C.CC/C(C)=C\C=C=O | 3.94 ± 0.02 | +0.71 ± 0.02 |